Calculated reactions, lowest barriers found (gas phase, electronic energies; products apart; closed-shell steps only; from a machine-learned potential)

Reactant: C=C/N=C(/C)NF
Product: C/C=N\C(C)=N\F
Reaction energy: -45 ± 2 kJ/mol
Barrier: 97 ± 2 kJ/mol

Reactant: C=C/N=C(/C)NF
Product: Cc1ncc[nH]1.F
Reaction energy: -298 ± 2 kJ/mol
Barrier: 153 ± 2 kJ/mol

Reactant: C=C/N=C(/C)NF
Product: CC(=N)/N=C\CF
Reaction energy: -193 ± 2 kJ/mol
Barrier: 174 ± 9 kJ/mol

Reactant: C=C/N=C(/C)NF
Product: CC1(NF)CC=N1
Reaction energy: 36 ± 2 kJ/mol
Barrier: 200 ± 2 kJ/mol

Reactant: C=C/N=C(/C)NF
Product: C=CN1NC1(C)F
Reaction energy: -61 ± 2 kJ/mol
Barrier: 203 ± 9 kJ/mol

Reactant: C=C/N=C(/C)NF
Product: C=CN=C=NC.F
Reaction energy: -128 ± 2 kJ/mol
Barrier: 238 ± 9 kJ/mol

Reactant: BPC(N)(CCl)OCC
Product: [BH2-]=PC([NH3+])(CCl)OCC
Reaction energy: 56 ± 3 kJ/mol
Barrier: 145 ± 3 kJ/mol

Reactant: BPC(N)(CCl)OCC
Product: B/P=C(\N)CCl.CCO
Reaction energy: 37 ± 3 kJ/mol
Barrier: 164 ± 3 kJ/mol

Reactant: BPC(N)(CCl)OCC
Product: BPC(=N)CCl.CCO
Reaction energy: 64 ± 3 kJ/mol
Barrier: 248 ± 3 kJ/mol

Reactant: BPC(N)(CCl)OCC
Product: BPC(N)(O)CCl.C=C
Reaction energy: 77 ± 3 kJ/mol
Barrier: 298 ± 3 kJ/mol

Reactant: COC1(N[SiH3])CCNO1
Product: CO[SiH3].N=C1CCNO1
Reaction energy: 18 ± 3 kJ/mol
Barrier: 122 ± 3 kJ/mol

Reactant: COC1(N[SiH3])CCNO1
Product: CO/C(CCNO)=N\[SiH3]
Reaction energy: 43 ± 3 kJ/mol
Barrier: 214 ± 3 kJ/mol

Reactant: COC1(N[SiH3])CCNO1
Product: CO.[SiH3]/N=C1/CCNO1
Reaction energy: 61 ± 3 kJ/mol
Barrier: 219 ± 3 kJ/mol

Reactant: COC1(N[SiH3])CCNO1
Product: COC1=CCNO1.N[SiH3]
Reaction energy: 111 ± 3 kJ/mol
Barrier: 310 ± 3 kJ/mol

Reactant: COC1(N[SiH3])CCNO1
Product: C=C(N[SiH3])OC.C=[NH+][O-]
Reaction energy: 152 ± 3 kJ/mol
Barrier: 369 ± 3 kJ/mol

Reactant: C[C@]1(C(N)=O)C[Si@@H]1O
Product: CC(=C=O)C[SiH](N)O
Reaction energy: -68 ± 2 kJ/mol
Barrier: 71 ± 2 kJ/mol

Reactant: C[C@]1(C(N)=O)C[Si@@H]1O
Product: C[C@]1(C(=N)O)C[Si@@H]1O
Reaction energy: 50 ± 2 kJ/mol
Barrier: 185 ± 2 kJ/mol

Reactant: C[C@]1(C(N)=O)C[Si@@H]1O
Product: C[C@@H]1C[Si@@H]1O.N=C=O
Reaction energy: 91 ± 2 kJ/mol
Barrier: 351 ± 2 kJ/mol

Reactant: COC(C)(OC)SCC(C)=N
Product: C=C(OC)OC.CC(=N)CS
Reaction energy: 89 ± 3 kJ/mol
Barrier: 199 ± 3 kJ/mol

Reactant: COC(C)(OC)SCC(C)=N
Product: C=C(OC)SCC(C)=N.CO
Reaction energy: 82 ± 3 kJ/mol
Barrier: 271 ± 3 kJ/mol

Reactant: COC(C)(OC)SCC(C)=N
Product: CC#N.COC(C)(OC)SC
Reaction energy: 17 ± 3 kJ/mol
Barrier: 422 ± 3 kJ/mol

Reactant: C=CC(C)(C)NO
Product: CC=C(C)C.N=O
Reaction energy: 117 ± 2 kJ/mol
Barrier: 213 ± 2 kJ/mol

Reactant: C=CC(C)(C)NO
Product: CC1ONC1(C)C
Reaction energy: 17 ± 2 kJ/mol
Barrier: 281 ± 2 kJ/mol

Reactant: C=CC(C)(C)NO
Product: CC1(C)CCON1
Reaction energy: -46 ± 2 kJ/mol
Barrier: 307 ± 2 kJ/mol

Reactant: C=CC(C)(C)NO
Product: C=CC(C)(O)NC
Reaction energy: -121 ± 2 kJ/mol
Barrier: 330 ± 2 kJ/mol